Computed reactions and their energies (gas phase, no zero-point energy; products apart; closed-shell steps only; machine-learned potential)

NNC1C=C([O-])O[SiH]=[NH+]1
  NNC1=CC(=O)O[SiH2]N1   reaction energy -71.5 ± 2.1 kcal/mol  (hydrogen shift)

COC(N)(N)C#CN(C)S
  C=O.CN(S)C=C=C(N)N   reaction energy 4.6 ± 0.8 kcal/mol  (loss of formaldehyde)
  CN(S)C#CC(=N)N.CO   reaction energy 5.0 ± 0.7 kcal/mol  (loss of methanol)
  COC(N)(N)C=C=[N+](C)[S-]   reaction energy -3.5 ± 0.8 kcal/mol  ([1,4] hydrogen shift)
  CN=C=C(S)C(N)(N)OC   reaction energy -30.6 ± 0.7 kcal/mol  ([1,3] shift of a group)
  COC(=N)C#CN(C)S.N   reaction energy 4.0 ± 0.7 kcal/mol  (loss of ammonia)

CC(=N)/C(N)=C(/C)C(C)O
  C/C=C(\C)C(=N)C(C)=N.O   reaction energy 9.2 ± 0.7 kcal/mol  (loss of water)
  CC(=N)[C@H](N)[C@@]1(C)O[C@@H]1C   reaction energy 10.3 ± 0.7 kcal/mol

[O+]#C[C@]1(Cl)[BH2-][C@@H]1S
  BC(=O)/C(Cl)=C\S   reaction energy -6.9 ± 0.5 kcal/mol
  [SH+]=C1O[BH2-]C=C1Cl   reaction energy -38.0 ± 0.5 kcal/mol
  O=C1[BH-]2[SH+]C2C1Cl   reaction energy -15.5 ± 0.5 kcal/mol
  BC1SC(O)=C1Cl   reaction energy 0.6 ± 0.5 kcal/mol